[4+2] cycloaddition, calculated (electronic energies, gas phase; relative to separate molecules; ±0.04 eV)

(reaction energy, barrier; eV)
ClC=C=C=CBr.N=C(Cl)C=O>>O=C[C@]1(Cl)N[C@H](Cl)C#C[C@H]1Br  -0.02  0.90
C=CC(=C)C.O=C(F)CC1CCC1>>CC1=CCOC(F)(CC2CCC2)C1  -0.67  1.51
C=CC(=C)OC.CC(=O)F>>COC1=CCC(C)(F)OC1  -0.64  1.61
C=CC(=C)OC.O=C(F)CC1CCC1>>COC1=CCC(F)(CC2CCC2)OC1  -0.50  1.72
CCC(=O)F.Nc1ccccc1>>CC[C@]1(F)O[C@H]2C=C[C@@H]1C(N)=C2  1.35  2.12
CCC(=O)F.Nc1ccccc1>>CC[C@]1(F)O[C@@H]2C=C[C@H]1C=C2N  1.40  2.26